Computed activation energies (gas phase, electronic energies; relative to separate molecules; closed-shell steps only)

reaction, barrier (kcal/mol)
C1=NSCN1.CC(O)PN>>CC(O/C=N\SCN)PN  42 ± 1
C1=NSCN1.CC(O)PN>>CC(O)P(N)N1CNCS1  51 ± 1
C=C/C(Cl)=N/N(C)CC>>C=C.C=CC(Cl)/N=N/C  58 ± 1
C=C/C(Cl)=N/N(C)CC>>C=C=C(Cl)NN(C)CC  72 ± 1
C=C/C(Cl)=N/N(C)CC>>C=C.C=C/C(Cl)=N/NC  73 ± 1
C=C(/C=C/CS)OC>>CO/C(C)=C/C1CS1  46 ± 1
C=C(/C=C/CS)OC>>COC1=CC(CS)C1  46 ± 1
C=C(/C=C/CS)OC>>C=[O+][C-](C)/C=C/CS  58 ± 1
C/C(P)=C/NN.C=NC1=CC1>>C[C@@]1(P)CN=C2C[C@H]2[C@@H]1NN  18 ± 1
C/C(P)=C/NN.C=NC1=CC1>>C=NC1(C(C)(P)/C=N/N)CC1  21 ± 1
C/C(P)=C/NN.C=NC1=CC1>>C[C@@]1(P)[C@H](NN)CN=C2C[C@@H]21  21 ± 1
C/C(P)=C/NN.C=NC1=CC1>>C=NC1(C(NN)C(C)=P)CC1  23 ± 2
C/C(P)=C/NN.C=NC1=CC1>>C[C@]1(P)[C@@H](NN)CN=C2C[C@@H]21  24 ± 1
COC(F)(CCCl)OC>>COC(=CCCl)OC.F  45 ± 1
COC(F)(CCCl)OC>>COC1(OC)CC1Cl.F  61 ± 1
COC(F)(CCCl)OC>>C=CC(F)(OC)OC.Cl  63 ± 1
COC(F)(CCCl)OC>>COC.O=C(F)CCCl  70 ± 1
COC(F)(CCCl)OC>>CF.COC(=O)CCCl  75 ± 1
COC(F)(CCCl)OC>>CO.CO/C(F)=C/CCl  75 ± 1
COC(F)(CCCl)OC>>C=O.COC(F)CCCl  99 ± 1
FN1CC[C@@H]1S[C@@]1(CCl)CO1>>F[C@@H]1CCN1S[C@@]1(CCl)CO1  45 ± 1
FN1CC[C@@H]1S[C@@]1(CCl)CO1>>ClCC1(SC2=NCC2)CO1.F  50 ± 1
FN1CC[C@@H]1S[C@@]1(CCl)CO1>>ClC[C@]1(S[C@H]2CC=N2)CO1.F  50 ± 1
FN1CC[C@@H]1S[C@@]1(CCl)CO1>>FCN1C[C@@H]1S[C@@]1(CCl)CO1  59 ± 1
FN1CC[C@@H]1S[C@@]1(CCl)CO1>>C=C.F/N=C/SC1(CCl)CO1  59 ± 2
CCC(CC(N)=O)(OC)OC>>CCC(CC(=N)O)(OC)OC  50 ± 1
CCC(CC(N)=O)(OC)OC>>CCC(C)(OC)OC.N=C=O  90 ± 1
CCC(CC(N)=O)(OC)OC>>COC1(OC)CCC(N)(O)C1  91 ± 1
COC(N)(CC(F)F)OC>>CO.COC(=N)CC(F)F  50 ± 1
COC(N)(CC(F)F)OC>>COC(N)(/C=C/F)OC.F  68 ± 1
COC(N)(CC(F)F)OC>>CC(F)F.COC(=N)OC  71 ± 1
COC(N)(CC(F)F)OC>>COC(=CC(F)F)OC.N  77 ± 1